Loss of hydrogen chloride, calculated (gas phase, no zero-point energy; products apart; closed-shell steps only; from a machine-learned potential, ±0.6 kcal/mol)

(barrier, reaction energy; kcal/mol)
- CC[C@](C)(Cl)[C@H]1NS1 → C=C(CC)C1NS1.Cl: 61.6, 21.4
- CNC(C)(F)CCl → CC/C(F)=N/C.Cl: 67.0, 10.8
- CCC/C(C)=C(\Cl)CC → CC=C=C(C)CCC.Cl: 63.6, 30.1
- C=C(Cl)CO → C=C1CO1.Cl: 72.6, 36.1
- CCCC(C)(C)Cl → CCC=C(C)C.Cl: 50.0, 20.5
- C=C1CCC(C)(Cl)C1=O → C=C1CC=C(C)C1=O.Cl: 55.0, 11.7
- NC1(N)CCC(Cl)C1=O → Cl.NC1(N)CC=CC1=O: 63.1, 12.5
- CCC(O)(Cl)/C=N/O → CCC(=O)/C=N/O.Cl: 31.1, 7.5
- C[C@]1(C2C=C2)C[C@H]1Cl → CC1(C2C=C2)C=C1.Cl: 79.2, 43.4
- C/C=N/C(F)/N=C\Cl → Cl.[C-]#[N+]C(F)/N=C/C: 44.0, 22.5